Calculated reactions, lowest barriers found (gas phase, electronic energies; reactants and products apart)

**C=C1C=CN=N1.CNCP(C)O**
* CNCP(C)(=O)Cc1ccn[nH]1, barrier -0.8 ± 0.8 kcal/mol, energy change -69.1 ± 0.8 kcal/mol
* CNCP(C)OCC1=NN=CC1, barrier 36.3 ± 0.8 kcal/mol, energy change -12.8 ± 0.8 kcal/mol


**NCC1C=C=C=C1O**
* NCC1=C(O)C#CC1, barrier 25.8 ± 0.6 kcal/mol, energy change -19.3 ± 0.7 kcal/mol
* NCC1=CC#CC1O, barrier 26.8 ± 0.6 kcal/mol, energy change -9.1 ± 0.7 kcal/mol
* NCC1(O)C#CC=C1, barrier 27.2 ± 0.6 kcal/mol, energy change -10.6 ± 0.7 kcal/mol
* C=N.OC1=CC=C=C1, barrier 38.5 ± 2.1 kcal/mol, energy change -7.7 ± 2.1 kcal/mol